[R]CO with nitrone (addition): computed barriers for 8 substituents R (gas phase, no zero-point energy; relative to separate molecules; lowest routes found; ±0.6 kcal/mol)

R = bromo: C=[N+](C)[O-].OCBr → CN(O)CC(O)Br

| R | barrier relative to R = H (kcal/mol) | reaction energy (kcal/mol) |
|---|---|---|
| silyl | -4.8 | -24.1 |
| ethynyl | -4.8 | -22.3 |
| bromo | -4.4 | -23.8 |
| 4-chlorophenyl | -0.8 | -25.9 |
| methoxymethyl | -0.4 | -23.2 |
| H | 0.0 | -21.8 |
| carboxymethyl | +2.1 | -21.2 |
| phenoxy | +2.4 | -24.0 |
(R = H: 46.3 kcal/mol)